Easiest reactions found, calculated (gas phase, no zero-point energy; closed-shell steps only; ±0.8 kcal/mol)

product, barrier, reaction energy (kcal/mol)

Start: O=C=C(CF)c1ccncc1
O=C1C2=CN=CCC2=C1CF	110	38